Loss of formic acid, calculated reaction energy and barrier (gas phase, electronic energies; products apart; closed-shell steps only; from a machine-learned potential)

(reaction energy, barrier; kJ/mol)
OCCOC(O)O → O=CO.OCCO: 8 ± 1, 170 ± 1
CCCSC(C(=O)O)N(C)S → CCCS/C=[N+](\C)[S-].O=CO: 87 ± 3, 206 ± 3
CNC(Cl)=C=COCO → C#CC(Cl)NC.O=CO: -31 ± 3, 219 ± 3
CSN(C=O)CO → C=NSC.O=CO: 70 ± 2, 288 ± 2
C/C=C(\Cl)C(O)O → C/C=C\Cl.O=CO: 8 ± 2, 315 ± 2